Calculated barriers for different R in [R]CC#N with 1-methoxybutadiene (addition) (gas phase, electronic energies; relative to separate molecules; lowest routes found; ±0.8 kcal/mol)

R = fluoromethyl: C=C/C=C\OC.N#CCCF → C=CC(COC)N=C=CCF

barrier, kcal/mol
C=C/C=C\OC.CC#N → C=C=NC(C=C)COC: 52.3
C=C/C=C/OC.CS(=O)CC#N → C=CC(COC)N=C=CS(C)=O: 52.5
C=C/C=C\OC.N#CCCF → C=CC(COC)N=C=CCF: 51.0
C=C/C=C/OC.N#CCC(F)(F)F → C=CC(COC)N=C=CC(F)(F)F: 52.8
C=C/C=C/OC.N#CCB(O)O → C=CC(COC)N=C=CB(O)O: 52.6